Computed reactions, easiest found (gas phase, no zero-point energy; reactants and products apart; closed-shell steps only; machine-learned potential)

Reactions of C/C(O)=C/ON.O=C1NCON1
1. CC(O)(CON)OC1=NOCN1; ΔE -7.7 ± 0.8 kcal/mol   activation energy 33.2 ± 0.8 kcal/mol  (addition)
2. CC(O)(CON)OC1=NCON1; ΔE -5.0 ± 0.8 kcal/mol   activation energy 34.8 ± 0.8 kcal/mol  (addition)

Reactions of CC1=C(Br)C2=NNC21
1. C/C(C=N)=C(\Br)C#N; ΔE -85.9 ± 0.6 kcal/mol   activation energy 24.8 ± 2.1 kcal/mol
2. CC1=C(Br)C(N=N)=C1; ΔE -2.8 ± 0.6 kcal/mol   activation energy 26.5 ± 2.1 kcal/mol  (ring opening)
3. CC1=CNN=C=C1Br; ΔE -34.5 ± 0.6 kcal/mol   activation energy 28.8 ± 0.6 kcal/mol  (ring opening)
4. C[C@@H]1C(Br)=C2N=N[C@H]21; ΔE +5.2 ± 0.6 kcal/mol   activation energy 47.7 ± 0.6 kcal/mol  ([1,5] hydrogen shift)

Reactions of C=C1[S+]2[BH2-]C12C.NC1(F)COC1
1. CC12[BH2-][S+]1[C-]2C[NH2+]C1(F)COC1; ΔE +42.2 ± 0.8 kcal/mol   activation energy 50.2 ± 0.8 kcal/mol  (addition)

Reactions of CNCCOC.NC[SiH2]O
1. CCNC.CO[SiH](O)CN; ΔE -49.0 ± 0.7 kcal/mol   activation energy 68.0 ± 0.7 kcal/mol
2. C.CNCCO[SiH](O)CN; ΔE -56.4 ± 0.7 kcal/mol   activation energy 71.5 ± 0.7 kcal/mol
3. CCN.CNCCO[SiH2]O; ΔE -47.6 ± 0.7 kcal/mol   activation energy 75.3 ± 0.7 kcal/mol
4. CNCCO.CNC[SiH2]O; ΔE -8.4 ± 0.7 kcal/mol   activation energy 76.0 ± 0.7 kcal/mol
5. C.COCCN[SiH](O)CN; ΔE -38.9 ± 0.7 kcal/mol   activation energy 77.3 ± 0.7 kcal/mol

Reactions of CC1=C=CC(Br)S[SiH2]1
1. CC#C/C=C/Br.[SiH2]=S; ΔE +28.7 ± 0.6 kcal/mol   activation energy 23.3 ± 0.6 kcal/mol  (retro-[4+2] cycloaddition)
2. CC#C/C=C\S[SiH2]Br; ΔE -25.8 ± 0.6 kcal/mol   activation energy 34.6 ± 0.7 kcal/mol
3. CC1=C(/C=C/Br)[SiH]1S; ΔE -2.6 ± 0.6 kcal/mol   activation energy 52.3 ± 0.6 kcal/mol

Reactions of CC(C)(Br)CCl
1. Br.C=C(C)CCl; ΔE +23.4 ± 0.5 kcal/mol   activation energy 50.9 ± 0.4 kcal/mol  (loss of hydrogen bromide)
2. Br.CC(C)=CCl; ΔE +21.7 ± 0.5 kcal/mol   activation energy 52.5 ± 0.4 kcal/mol  (loss of hydrogen bromide)
3. CC(CCl)CBr; ΔE +3.0 ± 0.4 kcal/mol   activation energy 68.8 ± 0.4 kcal/mol
4. CC(C)C(Cl)Br; ΔE +5.4 ± 0.4 kcal/mol   activation energy 70.5 ± 0.4 kcal/mol
5. CCC(C)(Cl)Br; ΔE +3.1 ± 0.4 kcal/mol   activation energy 79.7 ± 0.4 kcal/mol

Reactions of CCC(F)CCl.S=C1CCSN1
1. F[C@@H](CCl)CC[C@@]1(S)CCSN1; ΔE -7.0 ± 0.8 kcal/mol   activation energy 70.5 ± 0.9 kcal/mol  (addition)
2. CCC(F)(CCl)C(=S)CCSN; ΔE +3.0 ± 0.8 kcal/mol   activation energy 73.7 ± 0.8 kcal/mol
3. CCSNC(=S)[C@@H](C)[C@H](F)CCl; ΔE -9.3 ± 0.8 kcal/mol   activation energy 89.0 ± 0.8 kcal/mol

Reactions of CNB(C)C1CC1
1. C=CCB(C)NC; ΔE -4.8 ± 0.5 kcal/mol   activation energy 65.3 ± 2.1 kcal/mol
2. C/C=C/B(C)NC; ΔE -8.2 ± 0.5 kcal/mol   activation energy 67.0 ± 2.1 kcal/mol
3. C1CC1.C=BNC; ΔE +55.2 ± 0.5 kcal/mol   activation energy 84.3 ± 0.5 kcal/mol
4. C=NB(C)C1CC1.[H][H]; ΔE +43.0 ± 0.5 kcal/mol   activation energy 122.1 ± 0.5 kcal/mol  (loss of hydrogen)

Reactions of CC(=N)CC=O.OC1(Cl)CC1
1. CC(=N)CC(O)OC1(Cl)CC1; ΔE -14.4 ± 0.8 kcal/mol   activation energy 33.6 ± 0.8 kcal/mol  (addition)
2. CC(C)=N.O=COC1(Cl)CC1; ΔE -8.6 ± 0.8 kcal/mol   activation energy 65.3 ± 0.8 kcal/mol

Reactions of C=C=C/C=C(\Cl)C(=O)C(=O)S
1. C=C=C/C=C(\Cl)C(=O)C(O)=S; ΔE +3.3 ± 0.8 kcal/mol   activation energy 38.3 ± 0.8 kcal/mol  ([1,3] hydrogen shift)
2. C#C/C=C\C(Cl)C(=O)C(=O)S; ΔE +5.9 ± 0.8 kcal/mol   activation energy 85.7 ± 0.8 kcal/mol

Reactions of C=CC(=C)ON.P/C=C/CC=S
1. C=C(ON)[C@@H](C)[C@@H](C=P)CC=S; ΔE -23.9 ± 0.8 kcal/mol   activation energy 21.9 ± 0.8 kcal/mol  (addition)
2. C=C(ON)C(C)S/C=C\C=C\P; ΔE -27.4 ± 0.8 kcal/mol   activation energy 23.3 ± 0.8 kcal/mol  (addition)
3. C=C(CCC(C=P)CC=S)ON; ΔE -23.3 ± 0.8 kcal/mol   activation energy 29.9 ± 0.8 kcal/mol  (addition)

Reactions of N=N[C@@]1([SiH3])NN[C@]1(F)Cl
1. N=[NH+]C(F)(Cl)/C([SiH3])=N\[NH-]; ΔE +26.0 ± 0.7 kcal/mol   activation energy 38.6 ± 2.1 kcal/mol  (ring opening)
2. N/N=C(/[SiH3])N/N=C(/F)Cl; ΔE -18.9 ± 0.7 kcal/mol   activation energy 39.6 ± 2.1 kcal/mol
3. [NH-]/N=C1/N[NH+]([SiH3])C1(F)Cl; ΔE +39.4 ± 0.6 kcal/mol   activation energy 46.1 ± 0.8 kcal/mol
4. F.N=NC1([SiH3])NN=C1Cl; ΔE +7.3 ± 0.7 kcal/mol   activation energy 54.5 ± 0.6 kcal/mol  (loss of hydrogen fluoride)